Computed reactions, easiest found (electronic energies, gas phase; products apart; machine-learned potential, ±1.2 kJ/mol)

reactant: OCCCOCO
product: C=O.OCCCO
reaction energy: 74 kJ/mol
barrier: 207 kJ/mol

reactant: OCCCOCO
product: C=CCOCO.O
reaction energy: 60 kJ/mol
barrier: 306 kJ/mol

reactant: OCCCOCO
product: C=CCO.OCO
reaction energy: 74 kJ/mol
barrier: 317 kJ/mol

reactant: OCCCOCO
product: O=COCCCO.[H][H]
reaction energy: 36 kJ/mol
barrier: 356 kJ/mol

reactant: OCCCOCO
product: CCCO.O=CO
reaction energy: -40 kJ/mol
barrier: 387 kJ/mol

reactant: OCCCOCO
product: O=CCCOCO.[H][H]
reaction energy: 109 kJ/mol
barrier: 396 kJ/mol

reactant: OCCCOCO
product: C=O.CCOCO
reaction energy: 82 kJ/mol
barrier: 407 kJ/mol